Loss of isocyanic acid, calculated (electronic energies, gas phase; products apart; closed-shell steps only; ±0.7 kcal/mol)

(reaction energy; kcal/mol)
CC(C)(Cl)N=C=O | C=C(C)Cl.N=C=O | 19.4
NC(=O)[C@H]1CC[C@H](CCO)C1 | N=C=O.OCCC1CCCC1 | 17.6
C#CC[C@H]1CC[C@@H](C(N)=O)C1 | C#CCC1CCCC1.N=C=O | 17.8
NC(=O)[C@H]1CC[C@H](C(F)(F)F)C1 | FC(F)(F)C1CCCC1.N=C=O | 16.9
NC(=O)[C@H]1CC[C@@H](B(O)O)C1 | N=C=O.OB(O)C1CCCC1 | 22.0
C=NC(C)(C(=N)O)N(C)C | C/N=C(/C)N(C)C.N=C=O | -0.6
NC[C@H]1CC[C@@H](C(N)=O)C1 | N=C=O.NCC1CCCC1 | 17.7
NC(=O)[C@H]1CC[C@@H](c2cccs2)C1 | N=C=O.c1csc(C2CCCC2)c1 | 18.0
N#COC1(Cl)CCS1 | ClC1=CCS1.N=C=O | -7.2
CN1N=COC(F)C1=O | C/N=C1\OC1F.N=C=O | 27.6
NC(=O)C1CCCC1 | C1CCCC1.N=C=O | 17.8
N=C(O)N/C=C/C(N)S | N/C=C/C(N)S.N=C=O | 5.9